Calculated relative energies of isomers, kcal/mol (gas phase, no zero-point energy; best shapes found; from a machine-learned potential, ±0.6 kcal/mol)

isomer,energy
CC(=O)OCC(=O)S,0
CC(=O)OCC(O)=S,2
CC1(O)OCC(=O)S1,5
CC1(O)OCC(=S)O1,9
CC(=O)OC(=S)CO,15
C=C(O)SOC(C)=O,23

isomer,energy
C=C(CS)P(=S)=NCN,0
C=C1CSN(CN)P1S,1
CC1=P(=S)N(CN)SC1,3
C=C1CS[NH+](CN)P1[S-],8